Computed reactant, transition state and product (electronic energies, gas phase; machine-learned potential, ±1.9 kJ/mol)

C=CSC(=O)OC(=O)S → C=CSC(=O)O.O=C=S

Reactant (Å):
C 0.37 -3.28 0.97
C 0.07 -2.17 0.29
S 0.70 -0.60 0.76
C -0.29 0.40 -0.29
O -1.11 0.07 -1.08
O 0.03 1.72 0.01
C -0.04 2.65 -1.02
O 0.04 2.39 -2.17
S -0.19 4.28 -0.38
H 0.98 -3.26 1.86
H 0.00 -4.23 0.63
H -0.55 -2.17 -0.60
H -0.25 3.92 0.91

Transition state (Å), 143 kJ/mol above it:
C -0.08 -2.91 1.67
C -0.07 -1.97 0.72
S 0.69 -0.41 0.95
C 0.26 0.35 -0.60
O -0.36 -0.16 -1.48
O 0.74 1.60 -0.62
C -0.20 2.87 -1.68
O -0.26 2.67 -2.80
S -0.50 3.80 -0.32
H 0.37 -2.75 2.64
H -0.55 -3.86 1.48
H -0.52 -2.11 -0.25
H 0.26 2.58 0.18

Product (Å), at -57 kJ/mol:
C -0.15 -3.03 1.80
C -0.13 -2.11 0.84
S 0.58 -0.52 1.08
C 0.37 0.13 -0.57
O -0.11 -0.45 -1.49
O 0.82 1.39 -0.68
C -0.62 3.83 -1.96
O -0.51 3.31 -2.99
S -0.76 4.54 -0.57
H 0.27 -2.85 2.79
H -0.60 -3.99 1.61
H -0.53 -2.26 -0.15
H 1.14 1.72 0.17

Changing bonds at start, saddle and product (Å; atoms numbered as listed): O6–C7 1.38, 1.90, 3.10; S9–H13 1.34, 1.52, 3.49; O6–H13 2.39, 1.36, 0.96


C=CC1CC(=C)C1 → C=C1CC=CCC1 ([3,3] sigmatropic shift)

Reactant (Å):
C -2.13 0.93 -0.31
C -1.75 -0.18 0.31
C -0.41 -0.44 0.93
C 0.50 -1.32 0.01
C 1.25 -0.05 -0.34
C 2.02 0.31 -1.36
C 0.64 0.69 0.83
H -1.49 1.80 -0.40
H -3.12 1.01 -0.76
H -2.44 -1.01 0.35
H -0.55 -0.85 1.93
H 1.11 -2.02 0.58
H 0.01 -1.85 -0.81
H 2.40 1.32 -1.45
H 2.27 -0.39 -2.14
H 0.29 1.71 0.65
H 1.30 0.70 1.70

Transition state (Å), 154 kJ/mol above it:
C -1.72 1.00 -0.63
C -1.72 0.02 0.31
C -0.64 -0.23 1.18
C 1.05 -1.56 -0.00
C 1.15 -0.18 -0.22
C 1.24 0.42 -1.44
C 0.66 0.53 1.03
H -0.95 1.76 -0.68
H -2.55 1.10 -1.32
H -2.57 -0.65 0.37
H -0.78 -0.88 2.03
H 1.16 -1.97 0.99
H 1.09 -2.27 -0.83
H 1.26 1.49 -1.53
H 1.34 -0.18 -2.33
H 0.54 1.60 0.90
H 1.32 0.35 1.88

Product (Å), at -99 kJ/mol:
C -1.16 0.82 -0.95
C -1.76 0.28 0.32
C -0.99 -0.00 1.37
C 1.89 -1.27 -0.21
C 0.95 -0.33 -0.08
C 0.25 0.27 -1.26
C 0.51 0.16 1.27
H -1.12 1.91 -0.86
H -1.83 0.62 -1.79
H -2.83 0.17 0.38
H -1.42 -0.36 2.30
H 2.40 -1.69 0.64
H 2.16 -1.66 -1.19
H 0.86 1.09 -1.66
H 0.18 -0.48 -2.05
H 0.77 1.21 1.39
H 1.02 -0.39 2.06

Bond lengths, start to saddle to product (Å; atoms in order): C3–C4 1.57, 2.46, 3.52; C1–C6 4.33, 3.13, 1.55